Isomers, calculated energies in kJ/mol (gas phase, electronic energies; best shapes found; ±2 kJ/mol)

C[C@@H]1C[C@@H](O[SiH3])N=N1 < CC1C[SiH2]OCN=N1 < C/C(C[SiH3])=N/N=C\O < C/C(C[SiH3])=N\N=C/O < C/C(C[SiH3])=[NH+]\N=C/[O-] < CC(C[SiH3])/N=N\C=O
0, 24, 62, 69, 88, 139